Loss of methane, calculated barrier and reaction energy (electronic energies, gas phase; products apart; closed-shell steps only; from a machine-learned potential)

barrier, reaction energy in kcal/mol
- COC(C)(C)/N=C\N → C.CO/C(C)=N\C=N: 66.1 ± 0.6, 17.0 ± 0.6
- C#CCC(C)(C)O → C.C#CCC(C)=O: 88.3 ± 0.3, 11.1 ± 0.3
- CC/C=C(/C=N)C(C)(C)O → C.CC/C=C(/C=N)C(C)=O: 91.0 ± 0.7, 6.8 ± 0.7
- CC(C)(C)/C=C/O[Si](C)(C)C → C.CC(C)=C=CO[Si](C)(C)C: 122.7 ± 0.8, 31.3 ± 0.8
- CS/C=C/O[Si](C)(C)C → C.C=[Si](C)O/C=C/SC: 93.0 ± 0.6, 54.8 ± 0.6
- C=C(SCBr)C(C)=N → C.C=C(C#N)SCBr: 101.6 ± 0.6, 7.7 ± 0.6